Partners for C/C=C/C(=O)OC: lowest calculated barriers found (electronic energies, gas phase; reactants and products apart; closed-shell steps only; from a machine-learned potential)

hydroxyborane: CCC(BO)C(=O)OC, barrier 14.0 ± 0.6 kcal/mol, ΔE -33.2 ± 0.6 kcal/mol
cyclopentadiene: COC(=O)[C@@H]1[C@@H](C)[C@H]2C=C[C@@H]1C2, barrier 15.3 ± 0.5 kcal/mol, ΔE -26.1 ± 0.5 kcal/mol
performic acid: COC(=O)[C@@H]1O[C@H]1C.O=CO, barrier 17.9 ± 0.4 kcal/mol, ΔE -46.9 ± 0.4 kcal/mol
1,3-butadiene: COC(=O)[C@@H]1CC=CC[C@H]1C, barrier 19.4 ± 0.5 kcal/mol, ΔE -41.5 ± 0.5 kcal/mol
water: C/C=C/C(O)(O)OC, barrier 43.3 ± 0.3 kcal/mol, ΔE 7.6 ± 0.3 kcal/mol
trimethylphosphine: COC(=O)CC(C)CP(C)C, barrier 81.2 ± 0.8 kcal/mol, ΔE -19.1 ± 0.8 kcal/mol